Computed reactions and their energies (gas phase, no zero-point energy; products apart; closed-shell steps only; from a machine-learned potential)

product, reaction energy (kcal/mol)

C[C@@]1(O)CC[C@@H]1N
CC1(O)C=CC1.N	23.4 ± 0.5  (loss of ammonia)
CC1=CCC1N.O	20.4 ± 0.5  (loss of water)
CCC(N)C(C)=O	-13.4 ± 0.5
CC(=O)CCCN	-13.0 ± 0.5
CCC(C)(O)C=N	-7.3 ± 0.5
C=C/C(=C/NO)CP
C=C/C(C=N)=C/P.O	-24.4 ± 0.6  (loss of water)
C/C=C(\C=N\O)CP	-13.8 ± 0.6  ([1,5] hydrogen shift)
C=CC(F)ON
C/C=C/F.N=O	31.3 ± 0.4
C/C=C\F.N=O	30.7 ± 0.4
NO/C=C/CF	5.8 ± 0.4  ([1,3] shift of a group)
C=C=CON.F	34.6 ± 0.4  (loss of hydrogen fluoride)
C=CC=O.NF	23.4 ± 0.4
C[C@@H]1N=N[C@@H]2C=C2C1=C=O
CC1N=NC=CC2=C1C2=O	-17.1 ± 0.7  ([1,6] shift of a group)
C/C=N/N=C/C=C=C=C=O	-25.0 ± 0.7
CC1CC=NC(=N)S1
CC(S)/C=C\N=C=N	16.7 ± 0.6
CC(CC=N)SC#N	5.2 ± 0.6
CC(=S)CCN=C=N	14.4 ± 0.6
C/C=C/C=N\C(N)=S	2.5 ± 0.6
Cn1[nH]onc(N)[nH]1
CN=N.N=C(N)N=O	-10.4 ± 0.6  (retro-[4+2] cycloaddition)
C/N=[NH+]/C(N)=N\O[NH-]	29.4 ± 2.1  (ring opening)
CN1[N-]C(N)=NO[NH2+]1	37.4 ± 0.6  (hydrogen shift)
Cn1[nH]o[nH]c(=N)[nH]1	19.4 ± 0.6  ([1,3] hydrogen shift)
CN(O)C1CCC1=C=S
C[N+](=O)C1CC/C1=C\[S-]	17.9 ± 2.1  ([1,5] hydrogen shift)
C/N=C1\CCC1=C=S.O	-26.4 ± 0.6  (loss of water)
C=NC1CCC1=C=S.O	-19.3 ± 0.6  (loss of water)
C=C1COC1(C)SC#CF
CC1=C(CC(F)=C=S)CO1	-23.4 ± 0.7  ([3,3] sigmatropic shift)